Lowest calculated barriers found (electronic energies, gas phase; reactants and products apart; closed-shell steps only; machine-learned potential)

reaction, reaction energy, barrier (kcal/mol)
FC#CS[C@]1(Br)COC[C@@H]1Cl>>ClC1COC=C1Br.FC=C=S,-2 ± 1,37 ± 1
FC#CS[C@]1(Br)COC[C@@H]1Cl>>F[C@@H]1[C]S[C@@]2(Br)[C@@H](Cl)CO[C@@H]12,-10 ± 1,43 ± 1
FC#CS[C@]1(Br)COC[C@@H]1Cl>>Cl.FC#CSC1(Br)C=COC1,+10 ± 1,58 ± 1
FC#CS[C@]1(Br)COC[C@@H]1Cl>>F[C@]12[C]S[C@](Br)(CO1)[C@@H](Cl)C2,-17 ± 1,63 ± 1
CC1=CSNN1>>C/C(=C/[S-])[NH+]=N,+2 ± 1,17 ± 1
N#COP1CS1.[C-]#[N+]C/C=C\O>>[C-]#[N+]C/C=C\OC(=N)OP1CS1,-23 ± 1,38 ± 1
C=C(Cl)CC(=O)CC>>C[C@H]1C(=O)C[C@]1(C)Cl,-1 ± 1,63 ± 2
C=C(Cl)CC(=O)CC>>C=C(Cl)/C=C(\O)CC,+6 ± 1,68 ± 1
C=C(Cl)CC(=O)CC>>C=C=CC(=O)CC.Cl,+27 ± 1,70 ± 1
C=C(Cl)CC(=O)CC>>CCC(=O)[C@H]1C[C@H]1Cl,+8 ± 1,70 ± 1
C=C(Cl)CC(=O)CC>>C#CCC(=O)CC.Cl,+31 ± 1,71 ± 1
C=C(Cl)CC(=O)CC>>C=C(Cl)C/C(O)=C\C,+11 ± 1,71 ± 1
C=C(Cl)CC(=O)CC>>CCC1C=C(Cl)CO1,+7 ± 1,76 ± 2
S/C=C1\NP1>>S=CC1=[PH]=N1.[H][H],+32 ± 1,56 ± 1
S/C=C1\NP1>>S=CC1=PN1.[H][H],+41 ± 1,61 ± 1
S/C=C1\NP1>>SCC1=PN1,+10 ± 1,72 ± 2
C=C(C)C([SiH3])CCN>>CC1(C)NCCC1[SiH3],-13 ± 1,54 ± 1
C=C(C)C([SiH3])CCN>>C[C@H]1CNCC[C@H]1[SiH3],-12 ± 1,67 ± 1
C=C(C)C([SiH3])CCN>>C=CC([SiH3])C(=C)C.N,+14 ± 1,71 ± 1
C=C(C)C([SiH3])CCN>>C=C(C)C(CC)[SiH2]N,-29 ± 1,81 ± 1
C=C(C)C([SiH3])CCN>>C=C(C)[SiH2]CCCN,-6 ± 1,104 ± 2